[1,5] hydrogen shift: 10 computed examples (electronic energies, gas phase; closed-shell steps only)

(reaction energy, barrier; eV)
- O=C1C=NC2=C(C1)C2 → O=C1CN=C2C=C2C1: -0.03 ± 0.02, 3.48 ± 0.02
- C=CC(=C\C)/C(N)=C\C → C=C/C(N)=C(/C=C)CC: -0.05 ± 0.03, 1.78 ± 0.03
- O=C(O)/C=C/C(F)F → OC(O)=CC=C(F)F: 1.07 ± 0.02, 3.55 ± 0.03
- N#CC1=C([SiH3])[C@H]2N[C@@]12F → N=C=C1C(=[SiH2])[C@H]2N[C@@]12F: 1.33 ± 0.03, 2.82 ± 0.03
- C/N=C(/NC)C(=O)S → C=N/C(NC)=C(\O)S: 0.78 ± 0.02, 2.02 ± 0.03
- O=C1OCC2=C1CC2 → OC1=C2CC=C2CO1: 1.40 ± 0.01, 4.18 ± 0.01
- CC1=C2C(=S)BCC12 → C=C1C2=C(S)BCC12: 0.08 ± 0.02, 1.14 ± 0.02
- CC1C(=O)CN(N)/C1=N/C#N → CC1=C(N=C=N)N(N)CC1=O: 0.46 ± 0.03, 2.58 ± 0.03
- C=C(Cl)/N=C(\O)F → C/C(Cl)=N\C(=O)F: -0.71 ± 0.02, 0.89 ± 0.02
- CN/C(N)=C/N=C(C)C → CNC(=N)/C=N\C(C)C: 0.15 ± 0.03, 2.19 ± 0.03